Calculated barriers (gas phase, electronic energies; relative to separate molecules; closed-shell steps only)

product, barrier (eV)

C=NSCC(=S)CC
C=C(CC)SCN=S	1.04 ± 0.03
C/C=C1\CSNCS1	1.30 ± 0.03
C=N.CCC(=S)C=S	2.51 ± 0.02
C=NSC/C(S)=C\C	2.55 ± 0.02

---

CO[C@@H](N)[C@](Cl)(C=O)NO
COC(N)/C(C=O)=N/O.Cl	1.08 ± 0.03
COC=N.O/C=C(/Cl)NO	1.63 ± 0.03
COC(N)C(=N)Cl.O=CO	2.33 ± 0.03
CO[C@@H](N)[C@@]1(Cl)NO[C@H]1O	2.44 ± 0.03
CO[C@H]1N[C@H](O)[C@]1(Cl)NO	3.75 ± 0.03

---

C/N=C1/C(C#N)=NCC1O
C/N=C1/[C-](C#N)[NH+]=CC1O	2.92 ± 0.03
C/N=C1\C=CN=C1C#N.O	2.92 ± 0.03
C=[NH+][C-](C#N)/C(C=O)=N/C	3.03 ± 0.09
C/N=C(C=O)/C(C#N)=N\C	3.94 ± 0.03
C=NC1=C(C#N)NCC1O	4.06 ± 0.03

---

CCOC(N)(F)OCC(C)C
CCOC(=N)OCC(C)C.F	1.39 ± 0.03
CC(C)CO.CCOC(=N)F	2.53 ± 0.03
CC(C)COC(=N)F.CCO	2.63 ± 0.03

---

COSC(O)P.C[SiH2]C(=S)Cl
COS[C@@H](P)O[C@@](S)(Cl)[SiH2]C	1.45 ± 0.03

---

C1=NOCN1.CO/C=C/NO
C1=NCON1.COC/C=[NH+]/[O-]	1.32 ± 0.04
C1=NOCN1.CO/C=C/[NH2+][O-]	1.95 ± 0.03
COC(CNO)N1C=NOC1	2.06 ± 0.03